Computed reactions, easiest found (gas phase, no zero-point energy; products apart)

{
 "reactant": "O[SiH2]C1=CCCCO1",
 "reactions_ev": [
  {
   "product": "C1CCC2(OC1)O[SiH2]2",
   "reaction_energy": 1.25,
   "barrier": 2.32,
   "error": 0.02
  },
  {
   "product": "C=C.C=CC(=O)[SiH2]O",
   "reaction_energy": 1.41,
   "barrier": 2.44,
   "error": 0.02,
   "type": "retro-[4+2] cycloaddition"
  },
  {
   "product": "O=C([SiH2]O)C1CCC1",
   "reaction_energy": 0.5,
   "barrier": 3.13,
   "error": 0.09,
   "type": "[1,3] shift of a group"
  },
  {
   "product": "C=CCCC(=O)[SiH2]O",
   "reaction_energy": 0.37,
   "barrier": 3.17,
   "error": 0.02
  },
  {
   "product": "C=CC/C=C(\\O)[SiH2]O",
   "reaction_energy": 0.58,
   "barrier": 3.45,
   "error": 0.02
  },
  {
   "product": "O=CCC/C=C\\[SiH2]O",
   "reaction_energy": 0.21,
   "barrier": 3.74,
   "error": 0.09
  }
 ]
}